Calculated reaction energies (gas phase, electronic energies; products apart; from a machine-learned potential, ±0.6 kcal/mol)

Reactant: CC(Cl)(C[SiH3])CC=O
Product: CC1(Cl)CCO[SiH2]C1
Reaction energy: -41.2 kcal/mol

Reactant: CC(Cl)(C[SiH3])CC=O
Product: C/C(=C\C=O)C[SiH3].Cl
Reaction energy: 13.9 kcal/mol

Reactant: CC(Cl)(C[SiH3])CC=O
Product: C=C(C[SiH3])CC=O.Cl
Reaction energy: 18.5 kcal/mol

Reactant: CC(Cl)(C[SiH3])CC=O
Product: C/C(=C/[SiH3])CC=O.Cl
Reaction energy: 18.3 kcal/mol

Reactant: CC(Cl)(C[SiH3])CC=O
Product: C/C(Cl)=C\[SiH3].C=CO
Reaction energy: 30.6 kcal/mol

Reactant: CC(Cl)(C[SiH3])CC=O
Product: C=C(Cl)C[SiH3].C=CO
Reaction energy: 32.5 kcal/mol

Reactant: CC(Cl)(C[SiH3])CC=O
Product: CC(Cl)(/C=C/O)C[SiH3]
Reaction energy: 8.1 kcal/mol